Lowest calculated barriers found (gas phase, no zero-point energy; reactants and products apart; machine-learned potential)

# C/C=C(\F)S.C/C=C\C(=O)P
- C/C=C\[C@](O)(P)[C@@H](C)C(F)=S: Ea = 53 ± 3 kJ/mol, reaction energy -69 ± 3 kJ/mol
- C[C@H](CC(=O)P)[C@H](C)C(F)=S: Ea = 72 ± 3 kJ/mol, reaction energy -140 ± 3 kJ/mol
- CC[C@H](C(=O)P)[C@H](C)C(F)=S: Ea = 86 ± 3 kJ/mol, reaction energy -134 ± 3 kJ/mol
- C[C@H]1C=C(P)O[C@@](F)(S)[C@@H]1C: Ea = 95 ± 3 kJ/mol, reaction energy -154 ± 3 kJ/mol
- C=C[C@](F)(S)[C@@H](C)CC(=O)P: Ea = 145 ± 3 kJ/mol, reaction energy -109 ± 3 kJ/mol

---

# COC(C)C/N=N\C#N
- C=COC.C=NNC#N: Ea = 198 ± 3 kJ/mol, reaction energy 52 ± 3 kJ/mol
- C=NN(C#N)C(C)OC: Ea = 206 ± 3 kJ/mol, reaction energy -50 ± 3 kJ/mol
- COC(C)/C=N/N=C=N: Ea = 212 ± 3 kJ/mol, reaction energy -29 ± 3 kJ/mol
- C=CC/N=N\C#N.CO: Ea = 293 ± 3 kJ/mol, reaction energy 86 ± 3 kJ/mol
- C=NN(C)C#N.CC=O: Ea = 337 ± 3 kJ/mol, reaction energy -11 ± 3 kJ/mol

---

# CC1=CCC(=C=N)C1=N
- CC1=CCC(C#N)=C1N: Ea = 111 ± 3 kJ/mol, reaction energy -111 ± 3 kJ/mol
- CC1=CCC2(C=N2)C1=N: Ea = 265 ± 3 kJ/mol, reaction energy 74 ± 3 kJ/mol
- CC1=C([NH-])C(C#[NH+])=CC1: Ea = 275 ± 9 kJ/mol, reaction energy 200 ± 9 kJ/mol
- CC1=C([NH-])C(C#[NH+])C=C1: Ea = 314 ± 9 kJ/mol, reaction energy 200 ± 9 kJ/mol
- C/C=C/CC(=C=N)C#N: Ea = 439 ± 3 kJ/mol, reaction energy 45 ± 3 kJ/mol

---

# OC1(O)NC(F)(S)O1
- N=C(O)O.O=C(F)S: Ea = 85 ± 2 kJ/mol, reaction energy -46 ± 2 kJ/mol
- F.O=C(O)NC(=O)S: Ea = 93 ± 2 kJ/mol, reaction energy -124 ± 2 kJ/mol
- F.OC1(O)NC(=S)O1: Ea = 159 ± 2 kJ/mol, reaction energy 4 ± 2 kJ/mol
- N=C(F)S.O=C(O)O: Ea = 163 ± 2 kJ/mol, reaction energy -56 ± 2 kJ/mol
- OC(O)(O)NC(F)=S: Ea = 172 ± 2 kJ/mol, reaction energy -76 ± 2 kJ/mol
- NC(F)(S)OC(=O)O: Ea = 175 ± 2 kJ/mol, reaction energy -94 ± 2 kJ/mol

---

# CC(OPO)SCO
- CC(O)SCO.O=P: Ea = 177 ± 2 kJ/mol, reaction energy 155 ± 2 kJ/mol
- CC([OH+]P[O-])SCO: Ea = 194 ± 2 kJ/mol, reaction energy 114 ± 2 kJ/mol
- C=O.CC(S)OPO: Ea = 223 ± 2 kJ/mol, reaction energy 76 ± 2 kJ/mol
- C=CSCO.OPO: Ea = 240 ± 3 kJ/mol, reaction energy 69 ± 2 kJ/mol

---

# CC1=C2NC2OC1=O
- CC(=C=O)C(=N)C=O: Ea = 13 ± 2 kJ/mol, reaction energy -197 ± 2 kJ/mol

---

# CC1(NO)CCO1
- C/C(CCO)=[NH+]/[O-]: Ea = 105 ± 2 kJ/mol, reaction energy -36 ± 2 kJ/mol
- C=C(C)NO.C=O: Ea = 154 ± 2 kJ/mol, reaction energy 71 ± 2 kJ/mol
- C/C(CCO)=N\O: Ea = 184 ± 2 kJ/mol, reaction energy -69 ± 2 kJ/mol
- C=C.CC(=O)NO: Ea = 234 ± 2 kJ/mol, reaction energy -13 ± 2 kJ/mol
- CC1(O)CCON1: Ea = 269 ± 2 kJ/mol, reaction energy -69 ± 2 kJ/mol
- CCO/C(C)=N\O: Ea = 361 ± 2 kJ/mol, reaction energy -47 ± 2 kJ/mol

---

# N/C(S)=N\O
- NC(=S)NO: Ea = 116 ± 2 kJ/mol, reaction energy -26 ± 1 kJ/mol
- [NH3+]/C([S-])=N\O: Ea = 154 ± 1 kJ/mol, reaction energy 90 ± 1 kJ/mol
- N=C=NS.O: Ea = 183 ± 1 kJ/mol, reaction energy -4 ± 2 kJ/mol
- N/C(O)=N\S: Ea = 282 ± 2 kJ/mol, reaction energy -125 ± 1 kJ/mol